Calculated reactions (gas phase, electronic energies; products apart; from a machine-learned potential)

CC(=[C:1]=O)[C@@:2]1(Br)O[C@H:3]1C>>CC1=[C:2](Br)O[CH:3](C)[C:1]1=O
broken C2–C3; formed C1–C3
barrier 189 ± 3 kJ/mol, ΔE -144 ± 3 kJ/mol

CC(=C=O)[C@@:1]1(Br)[O:2][C@H:3]1C>>CC(=C=O)[CH:1](Br)[C:3](C)=[O:2]
broken C1–O2, C3–H4; formed C1–H4
barrier 214 ± 9 kJ/mol, ΔE -101 ± 3 kJ/mol

CC(=[C:1]=O)[C@@:2]1(Br)O[C@H:3]1[CH3:4]>>C/C([CH:1]=O)=[C:2](\Br)O[CH:3]=[CH2:4]
broken C2–C3, C4–H5; formed C1–H5
barrier 215 ± 3 kJ/mol, ΔE -11 ± 3 kJ/mol

CC(=C=O)[C@@]1(Br)[O:1][C@H:2]1[CH3:3]>>CC(=C=O)C(Br)([OH:1])[CH:2]=[CH2:3]
broken O1–C2, C3–H4; formed O1–H4
barrier 252 ± 3 kJ/mol, ΔE -41 ± 3 kJ/mol

C[C:1](=C=[O:2])[C@@:3]1(Br)[O:4][C@H:5]1C>>C[C:1]#C[O:2][CH:5](C)[C:3](Br)=[O:4]
broken C1–C3, O4–C5; formed O2–C5
barrier 259 ± 3 kJ/mol, ΔE 47 ± 3 kJ/mol

CC([C@@]1(Br)O[C@H]1[CH3:3])=[C:1]=[O:2]>>CC1=[C:1]([OH:2])[CH2:3][C@@H]2O[C@]12Br
broken C3–H4; formed C1–C3, O2–H4
barrier 328 ± 3 kJ/mol, ΔE -41 ± 3 kJ/mol

CC[C@@H]1C[C@H:1]2C1=C[NH:2]2>>CCC1C[CH:1]=C1C=[NH:2]
broken C1–N2
barrier 91 ± 2 kJ/mol, ΔE -155 ± 2 kJ/mol

CC[C@H]1[CH2:1][C@H:2]2[NH:3][CH:4]=[C:5]12>>CC[C@H]1[CH2:1][C@:5]12[CH:2]=[N:3][CH2:4]2
broken C1–C2, N3–H6; formed C1–C5, C4–H6
barrier 235 ± 2 kJ/mol, ΔE -98 ± 2 kJ/mol

CC[C@H]1[CH2:1][C@H:2]2[NH:3]C=[C:4]12>>CC[C@H]1[CH2:1][C@@:4]12C=[N:3][CH2:2]2
broken C1–C2, N3–H5; formed C1–C4, C2–H5
barrier 285 ± 2 kJ/mol, ΔE -98 ± 2 kJ/mol

CC[C@@H:1]1[CH2:2][C@@H:3]2[NH:4][CH:5]=[C:6]12>>CC[CH:1]=[CH2:2].[CH:3](=[NH:4])[C:6]#[CH:5]
broken C1–C6, C2–C3, N4–C5
barrier 338 ± 3 kJ/mol, ΔE -6 ± 2 kJ/mol